Hydrogen shift, calculated barrier and reaction energy (electronic energies, gas phase; closed-shell steps only; from a machine-learned potential)

barrier, reaction energy in kcal/mol
[NH2+]=C1CCC[SiH-]C1>>NC1CCC=[SiH]C1  50 ± 2  -3 ± 1
C=C1BNCN(C)C1N>>C=C1[BH2-]NC=[N+](C)C1N  54 ± 1  13 ± 1
C=C1CC(=O)C=NN1>>C=C1C=C([O-])C=N[NH2+]1  63 ± 1  40 ± 1
NOC1=NSC(F)N1>>NOC1=N[SH+]C(F)[N-]1  64 ± 1  36 ± 1
C[Si]1(C)CSC=C(N)C1=S>>C[Si]1(C)C=[S+]CC(N)=C1[S-]  65 ± 2  30 ± 2
C=C1BNCN(C)C1N>>C=C1[BH-]=NC[NH+](C)C1N  65 ± 1  38 ± 1
CC[C@H]1CC=NO[C@H]1Cl>>CC[C@H]1C=C[N-][OH+][C@H]1Cl  67 ± 1  59 ± 1
C=C1CC(=O)C=NN1>>C=C1C=C([O-])CN=[NH+]1  72 ± 1  40 ± 2
CC1=NCC2=NC1C(=N)C2>>CC1=[NH+]CC2=CC(=N)C1[N-]2  73 ± 2  33 ± 1
NC1CCCN1>>NC1C[CH-]C[NH2+]1  76 ± 1  68 ± 1
CN1CCC(N)NC1=O>>CN1C[CH-]C(N)[NH2+]C1=O  77 ± 1  73 ± 1
CCOC1CCCN1>>CCOC1[CH-]CC[NH2+]1  81 ± 1  72 ± 1